Isomers, calculated energies in kcal/mol (electronic energies, gas phase; best shapes found; ±0.6 kcal/mol)

| isomer | energy |
|---|---|
| NC(N)=CC=O | 0.0 |
| N=C(N)/C=C\O | 3.0 |
| N=C(N)CC=O | 7.1 |
| NC(N)C=C=O | 22.6 |
| N=C([NH3+])/C=C\[O-] | 29.8 |

| isomer | energy |
|---|---|
| O=C=NC1COC1=O | 0.0 |
| O=C1N=CCOC1=O | 7.9 |
| O=C=NC(=C=O)CO | 18.6 |
| O=C=NC1(C=O)CO1 | 21.7 |
| O=C=NC1=C(O)OC1 | 30.2 |

| isomer | energy |
|---|---|
| NCC(N)(CS)NO | 0.0 |
| NCC(N)(S)CNO | 6.1 |
| NCC(N)(CS)[NH2+][O-] | 16.1 |

| isomer | energy |
|---|---|
| CCSC[Si](F)(F)C#CS | 0.0 |
| C[C@@H]1S[Si@](F)(CF)C=C1S | 8.1 |
| CCS[Si](F)(C=C=S)CF | 24.9 |
| CCS[Si](F)(C#CS)CF | 38.5 |
| CCS[Si](F)(CF)C1=CS1 | 56.7 |

| isomer | energy |
|---|---|
| CC(=P)OC(C)C | 0.0 |
| C=C(P)OC(C)C | 6.9 |
| CC(C)OC1CP1 | 8.1 |

| isomer | energy |
|---|---|
| C=CC(C)(C)C#N | 0.0 |
| CC1(C#N)CCC1 | 2.8 |
| C[C@@]12CC[C@@H]1C2=N | 41.0 |
| N=C1CC12CCC2 | 44.8 |

| isomer | energy |
|---|---|
| O[C@@H]1CC[C@@H]2SC=CC2=N1 | 0.0 |
| N=C1C=CSC1CCC=O | 8.9 |
| OC1CC=CC(CC=S)=N1 | 20.3 |

| isomer | energy |
|---|---|
| O=C(CCl)OC1C=C(O)CC1 | 0.0 |
| CCC(C=C=O)OC(=O)CCl | 11.9 |
| CCC=C=C(O)OC(=O)CCl | 36.4 |
| CCC(C#CO)OC(=O)CCl | 43.3 |
| CCC(C#CO)O/C(O)=C\Cl | 69.7 |

| isomer | energy |
|---|---|
| C#CC(CCC)[SiH2]O | 0.0 |
| CC1CC(O)=C([SiH3])C1 | 3.1 |
| C=C1OC1([SiH3])CCC | 46.2 |
| C#CC(O)([SiH3])CCC | 46.5 |
| C=C([SiH2-])C(=[OH+])CCC | 63.0 |

| isomer | energy |
|---|---|
| CSC1=NCNC=CC1(C)C | 0.0 |
| C=C1CC1(C)/C(=N\CN)SC | 29.7 |
| C#CC(C)(C)/C(=N\CN)SC | 30.1 |
| C=NC1(SC)/C(=C\N)C1(C)C | 32.4 |